Computed reactions and their energies (electronic energies, gas phase; products apart; machine-learned potential, ±0.6 kcal/mol)

# C=N/C(F)=C(/N)OC=N
- C#N.C=NC(F)C(N)=O: energy change -13.5 kcal/mol  (loss of hydrogen cyanide)
- C=NC(F)=C=N.NC=O: energy change 17.7 kcal/mol
- N=COC1(N)CN=C1F: energy change 0.6 kcal/mol  (ring closure (ring of 4))
- C=NC(F)=C=O.N=CN: energy change 23.6 kcal/mol


# CSCC(N)O
- CSCC=O.N: energy change 11.8 kcal/mol  (loss of ammonia)
- CSCC=N.O: energy change 14.0 kcal/mol  (loss of water)
- CS.NCC=O: energy change 20.6 kcal/mol  (loss of methanethiol)
- CSC.N=CO: energy change 12.8 kcal/mol


# CC(N)CC#CC(O)(O)C=O
- CC(N)CC#CC(=O)C=O.O: energy change 8.1 kcal/mol  (loss of water)
- C=C=CC(O)(O)C=O.CC=N: energy change 17.6 kcal/mol
- C[C@@H](N)C=C=C1[C@@H](O)C1(O)O: energy change 27.3 kcal/mol
- C/C=C\C#CC(O)(O)C=O.N: energy change 12.9 kcal/mol  (loss of ammonia)
- C[C@@H](N)C/C=C1/O[C@@]1(O)C=O: energy change 5.0 kcal/mol